Lowest calculated barriers found (gas phase, no zero-point energy; products apart; closed-shell steps only; machine-learned potential)

# CC1(C)C(O)=CC1CO

| product | barrier (kcal/mol) | reaction energy (kcal/mol) | kind |
|---|---|---|---|
| CC(C)=C(O)/C=C\CO | 39.5 ± 0.4 | -5.3 ± 0.4 | ring opening |
| C=O.CC1(C)C=CC1O | 57.2 ± 0.4 | 25.5 ± 0.4 | loss of formaldehyde |
| CC1(C)C(=O)CC1CO | 66.1 ± 0.4 | -14.3 ± 0.4 |  |
| CC(C)C(C=C=O)CO | 73.7 ± 0.4 | -9.9 ± 0.4 |  |
| C=C1C=C(O)C1(C)C.O | 74.8 ± 0.4 | 8.6 ± 0.4 | loss of water |
| CC1(C)C(O)=CCC1O | 85.6 ± 0.4 | -23.9 ± 0.4 |  |
| C=O.CC1(C)CC=C1O | 92.6 ± 0.4 | 19.6 ± 0.4 | loss of formaldehyde |

* * *

# CC1(Br)CCNP1

| product | barrier (kcal/mol) | reaction energy (kcal/mol) | kind |
|---|---|---|---|
| Br.CC1=PNCC1 | 45.5 ± 0.5 | 15.7 ± 0.6 | loss of hydrogen bromide |
| Br.C=C1CCNP1 | 47.9 ± 0.5 | 23.9 ± 0.5 | loss of hydrogen bromide |
| C[C@H]1PNC[C@H]1Br | 59.6 ± 0.5 | 1.9 ± 0.5 |  |
| BrC1=PNCC1.C | 102.7 ± 2.1 | 19.3 ± 0.5 | loss of methane |
| C=NPC(C)(C)Br | 105.9 ± 0.5 | 17.8 ± 0.5 |  |

* * *

# C=C(C)CON1CC1=C=O

| product | barrier (kcal/mol) | reaction energy (kcal/mol) | kind |
|---|---|---|---|
| C=C(C)C=O.O=CC1=NC1 | 27.2 ± 0.7 | -34.2 ± 0.7 |  |

* * *

# C=NC(O)(CC)C/C(Br)=C/C

| product | barrier (kcal/mol) | reaction energy (kcal/mol) | kind |
|---|---|---|---|
| C/C=C(\Br)C/C(O)=N/C.C=C | 56.4 ± 0.8 | 19.7 ± 0.8 | loss of ethylene |
| CC[C@]1(O)C=C(Br)[C@H](C)CN1 | 58.1 ± 0.8 | -16.5 ± 0.8 |  |
| C=C(Br)CC.C=N/C(O)=C/C | 59.7 ± 0.8 | 23.6 ± 0.8 |  |
| C=N/C(=C\C(Br)=C\C)CC.O | 65.1 ± 0.8 | 16.0 ± 0.8 | loss of water |
| C/C=C(\Br)CC(=O)CC.C=N | 81.3 ± 0.8 | 12.7 ± 0.8 |  |
| C/C=C(/C)Br.C=NC(=O)CC | 83.8 ± 0.8 | 7.7 ± 0.8 |  |